Calculated reactions, lowest barriers found (gas phase, no zero-point energy; products apart; from a machine-learned potential, ±0.7 kcal/mol)

C/N=C1\NC(SS)=C=CO1
1. C#CC(=N)SS.CN=C=O; activation energy 20.7 kcal/mol, ΔE = -15.1 kcal/mol  (retro-[4+2] cycloaddition)
2. C/N=c1\nc(SS)cco1; activation energy 73.5 kcal/mol, ΔE = -46.6 kcal/mol  ([1,3] hydrogen shift)